Calculated reactions, lowest barriers found (gas phase, no zero-point energy; reactants and products apart; closed-shell steps only)

reactant: C/N=C(\N)C#N.O[C@@H]1C[C@@H]1SS
product: C/N=C(/C#N)SS[C@H]1C[C@H]1O.N
reaction energy: 2 ± 4 kJ/mol
barrier: 151 ± 4 kJ/mol

reactant: C/N=C(\N)C#N.O[C@@H]1C[C@@H]1SS
product: C/N=C(/C#N)O[C@@H]1C[C@@H]1SS.N
reaction energy: 24 ± 4 kJ/mol
barrier: 197 ± 4 kJ/mol


reactant: C[C@@]12C[C@]1(N)CCC2=O
product: CC1CC(N)=CCC1=O
reaction energy: -39 ± 3 kJ/mol
barrier: 235 ± 3 kJ/mol

reactant: C[C@@]12C[C@]1(N)CCC2=O
product: CC1=C(O)CCC(=N)C1
reaction energy: -9 ± 3 kJ/mol
barrier: 239 ± 3 kJ/mol

reactant: C[C@@]12C[C@]1(N)CCC2=O
product: CC1(C)C(=O)CC=C1N
reaction energy: -36 ± 3 kJ/mol
barrier: 304 ± 3 kJ/mol

reactant: C[C@@]12C[C@]1(N)CCC2=O
product: CC1CC(=N)CCC1=O
reaction energy: -45 ± 3 kJ/mol
barrier: 327 ± 3 kJ/mol

reactant: C[C@@]12C[C@]1(N)CCC2=O
product: C[C@@]12C[C@]1(N)CC=C2O
reaction energy: 61 ± 3 kJ/mol
barrier: 342 ± 3 kJ/mol

reactant: C[C@@]12C[C@]1(N)CCC2=O
product: CCC(=O)C1(C)CC1=N
reaction energy: 114 ± 3 kJ/mol
barrier: 451 ± 3 kJ/mol


reactant: N#CC(N)C(=O)C/C=C\S
product: C=CC=S.N#CC(N)C=O
reaction energy: 114 ± 3 kJ/mol
barrier: 234 ± 3 kJ/mol

reactant: N#CC(N)C(=O)C/C=C\S
product: N#C[C@@H]1N[C@@H](CS)CC1=O
reaction energy: -51 ± 3 kJ/mol
barrier: 250 ± 3 kJ/mol

reactant: N#CC(N)C(=O)C/C=C\S
product: N#C/C(N)=C(\O)C/C=C\S
reaction energy: 9 ± 3 kJ/mol
barrier: 268 ± 3 kJ/mol


reactant: CS/C(C)=N/C1(F)CC1
product: C=C/C(F)=N\C(C)SC
reaction energy: -24 ± 3 kJ/mol
barrier: 210 ± 9 kJ/mol

reactant: CS/C(C)=N/C1(F)CC1
product: C=C(/N=C(\F)CC)SC
reaction energy: -40 ± 3 kJ/mol
barrier: 230 ± 3 kJ/mol

reactant: CS/C(C)=N/C1(F)CC1
product: C=C(N=C1CC1)SC.F
reaction energy: 133 ± 3 kJ/mol
barrier: 252 ± 3 kJ/mol

reactant: CS/C(C)=N/C1(F)CC1
product: CS/C(C)=N/C1=CC1.F
reaction energy: 155 ± 3 kJ/mol
barrier: 254 ± 3 kJ/mol


reactant: CC(C)N=C=N.CC(C)OOO
product: CC(C)/N=C(/N)OOOC(C)C
reaction energy: -84 ± 4 kJ/mol
barrier: 129 ± 4 kJ/mol


reactant: CC/N=C(/N)C(F)(C#N)NO
product: CCNC(=N)C(F)(C#N)NO
reaction energy: -25 ± 3 kJ/mol
barrier: 208 ± 3 kJ/mol


reactant: C=C(CC)/C(CC)=C(/C)O
product: CC/C(C)=C(\CC)C(C)=O
reaction energy: -32 ± 2 kJ/mol
barrier: 103 ± 2 kJ/mol

reactant: C=C(CC)/C(CC)=C(/C)O
product: C.C=C(CC)C(=C=O)CC
reaction energy: 62 ± 2 kJ/mol
barrier: 395 ± 2 kJ/mol


reactant: C/C(ON)=C1/N=CCS1
product: CC(=O)C1(N)N=CCS1
reaction energy: -211 ± 3 kJ/mol
barrier: 92 ± 9 kJ/mol